Easiest reactions found, calculated (gas phase, no zero-point energy; reactants and products apart; closed-shell steps only; from a machine-learned potential)

**CN1OCC1F.[SiH3][C@@H]1C2=C[C@H]21**

| product | barrier (kcal/mol) | reaction energy (kcal/mol) | kind |
|---|---|---|---|
| CN1[C@H](F)CO[C@@]12C=C[C@@H]2[SiH3] | 7.0 ± 0.8 | -127.0 ± 0.8 |  |

* * *

**C=C1C(C)P1C(C)=N**

| product | barrier (kcal/mol) | reaction energy (kcal/mol) | kind |
|---|---|---|---|
| CC#N.CC1=PC1C | 34.0 ± 0.6 | 4.5 ± 0.6 |  |
| C/C=C1\CNC(C)=P1 | 43.1 ± 2.1 | -25.7 ± 0.6 | [3,3] sigmatropic shift |
| C=C(N)P1C(=C)C1C | 67.0 ± 0.6 | 2.1 ± 0.6 | [1,3] hydrogen shift |
| C#CC(C)PC(C)=N | 67.7 ± 2.1 | 9.3 ± 0.6 |  |
| CC1=N[C@@]2(C)[C@@H](C)P12 | 83.6 ± 0.6 | -6.6 ± 0.6 |  |

* * *

**C[C@@H]1C[C@]1(O)CCl**

| product | barrier (kcal/mol) | reaction energy (kcal/mol) | kind |
|---|---|---|---|
| CC1CC(=O)C1.Cl | 42.2 ± 0.5 | 1.0 ± 0.5 | loss of hydrogen chloride |
| CC(C)/C(O)=C/Cl | 70.8 ± 0.6 | -11.9 ± 0.5 |  |
| CCCC(=O)CCl | 72.8 ± 0.5 | -16.8 ± 0.5 |  |
| CC1C/C1=C\Cl.O | 78.8 ± 0.5 | 25.2 ± 0.5 | loss of water |
| CC1C/C1=C/Cl.O | 78.9 ± 0.5 | 25.1 ± 0.5 | loss of water |
| CC1=C(CCl)C1.O | 84.6 ± 0.5 | 36.3 ± 0.5 | loss of water |

* * *

**CC[C@@]1(CO)C[C@@H]1OF**

| product | barrier (kcal/mol) | reaction energy (kcal/mol) | kind |
|---|---|---|---|
| CCC(C=O)CC=O.F | 6.9 ± 0.6 | -86.3 ± 0.7 | loss of hydrogen fluoride |
| CC/C(=C/C=O)CO.F | 18.8 ± 2.1 | -78.9 ± 0.6 | loss of hydrogen fluoride |
| CCC(C=O)(CO)CF | 21.5 ± 0.6 | -85.5 ± 0.6 |  |

* * *

**C=C1COC1S**

| product | barrier (kcal/mol) | reaction energy (kcal/mol) | kind |
|---|---|---|---|
| C=C(C=S)CO | 36.0 ± 0.4 | -16.2 ± 0.4 |  |
| SCC1=COC1 | 47.6 ± 0.5 | 4.0 ± 0.4 | [1,3] shift of a group |
| C=C=CS.C=O | 48.5 ± 0.4 | 22.0 ± 0.4 | retro-[2+2] cycloaddition |
| C=CCOC=S | 73.0 ± 0.4 | -15.0 ± 0.4 |  |
| C=C(C=O)CS | 73.2 ± 2.1 | -24.8 ± 0.4 |  |

* * *

**C=C1C2=NC12**

| product | barrier (kcal/mol) | reaction energy (kcal/mol) | kind |
|---|---|---|---|
| [C-]#[N+]C=C=C | 1.3 ± 0.3 | -43.7 ± 0.4 |  |

* * *

**C=C1CCC(=C)C1=C=S**

| product | barrier (kcal/mol) | reaction energy (kcal/mol) | kind |
|---|---|---|---|
| C=C1CCC2=C1C(=S)C2 | 38.2 ± 0.7 | 12.1 ± 0.6 | ring closure (ring of 4) |
| S=C=C1[C@]23CC[C@@]12CC3 | 96.0 ± 2.1 | 66.8 ± 0.6 |  |

* * *

**C=C1OCCC(C)[SiH2]1**

| product | barrier (kcal/mol) | reaction energy (kcal/mol) | kind |
|---|---|---|---|
| C=CC(C)[SiH2]C(C)=O | 58.4 ± 0.6 | 1.5 ± 0.6 |  |
| C#C[SiH2]C(C)CCO | 72.0 ± 0.6 | 16.6 ± 0.6 |  |
| C=CC(C)[SiH2]C(=C)O | 73.2 ± 0.6 | 7.4 ± 0.6 |  |
| C=C1CCC(C)[SiH2]O1 | 74.1 ± 0.6 | -36.7 ± 0.6 |  |